Calculated reaction energies (electronic energies, gas phase; relative to the pair in contact; products in contact; from a machine-learned potential)

product, reaction energy (kcal/mol)

O=C=NCCc1ccccc1.[Cl-]
ClCCc1ccccc1.N#C[O-]	11.7 ± 0.8

---

CS(=O)(=O)CN=C=O.[Br-]
CBr.O=C=NCS(=O)[O-]	21.2 ± 0.8
CS(=O)[O-].O=C=NCBr	26.8 ± 0.8
O=S1(=O)CN=C(O)C1.[Br-]	0.1 ± 0.7

---

C=[N+]([O-])[O-].SCC1CO1
C=[N+]([O-])O.[S-]CC1CO1	1.7 ± 0.6
O=NCCOC([O-])CS	-26.2 ± 0.6
C=[N+]([O-])OCC1CO1.[SH-]	18.6 ± 0.6
C=CC[O-].C=[N+]([O-])OS	55.1 ± 0.6

---

C=C[O-].O=C=NCCCO
C=CO/C([O-])=N\CCCO	-2.9 ± 0.7
CC=O.[O-]C1=NCCCO1	-6.9 ± 0.7
C=COCCCO.N#C[O-]	-10.0 ± 0.7
C=CCO.C=CO.N#C[O-]	-10.1 ± 0.7
C=COCCC/N=C(/[O-])O	3.5 ± 0.7

---

O=C=NCS.[Cl-]
Cl.O=C=NC[S-]	18.0 ± 0.4
C=S.Cl.N#C[O-]	33.3 ± 0.4

---

O=C=NCCF.O=P([O-])(O)O
O=P([O-])(O)O/C(O)=N\CCF	-1.4 ± 0.8
O=C(NCCF)OP(=O)([O-])O	-14.0 ± 0.8
N#C[O-].O=P(O)(O)OCCF	15.5 ± 0.8
C=CF.N#C[O-].O=P(O)(O)O	14.1 ± 0.8

---

CCN=C=O.[BH4-]
[BH3-]N(C=O)CC	-37.2 ± 0.4
[BH3-]O/C=N/CC	-23.9 ± 0.4
B.CC.N#C[O-]	-0.9 ± 0.4
[BH3-]/C(O)=N\CC	-15.1 ± 0.4
[BH2-]=NCC.[C-]#[O+].[H][H]	15.5 ± 0.4

---

C=[NH2+].NCCN=C=O
C=N.[NH3+]CCN=C=O	-0.9 ± 0.6
NCCNC(=O)C=[NH2+]	-6.0 ± 0.6
NC/C=N\C(=O)C[NH3+]	-0.9 ± 0.6